Calculated start, saddle point and product (gas phase, electronic energies; ±2 kJ/mol)

C=C(/C=C/F)/C=N/C → CN1C=C(/C=C/F)C1 (ring closure (ring of 4))

Reactant (Å):
C 2.04 0.39 0.59
C 0.88 0.53 -0.07
C 0.78 1.45 -1.20
C -0.26 1.53 -2.03
F -0.26 2.41 -3.04
C -0.32 -0.23 0.35
N -0.24 -1.31 1.01
C -1.49 -1.92 1.41
H 2.92 0.94 0.30
H 2.10 -0.29 1.43
H 1.62 2.11 -1.39
H -1.16 0.94 -1.99
H -1.29 0.21 0.09
H -2.37 -1.38 1.06
H -1.52 -2.94 1.03
H -1.52 -1.97 2.50

Transition state (Å), 196 kJ/mol above it:
C -0.57 1.45 0.04
C -0.01 0.35 -0.70
C 0.50 0.37 -2.06
C 1.36 -0.54 -2.53
F 1.75 -0.52 -3.82
C 0.10 -0.57 0.32
N 0.04 0.16 1.46
C -0.68 -0.43 2.58
H -1.54 1.33 0.48
H -0.26 2.48 -0.13
H 0.16 1.14 -2.73
H 1.80 -1.35 -1.97
H 0.15 -1.65 0.32
H -0.34 -0.01 3.52
H -0.52 -1.52 2.59
H -1.76 -0.26 2.49

Product (Å), at +77 kJ/mol:
C -0.18 1.19 0.48
C 0.14 0.19 -0.62
C 0.36 0.30 -2.04
C 1.24 -0.46 -2.69
F 1.37 -0.39 -4.02
C 0.28 -0.76 0.33
N 0.11 0.09 1.45
C -0.95 -0.25 2.39
H -1.22 1.52 0.53
H 0.50 2.04 0.59
H -0.22 1.01 -2.61
H 1.91 -1.17 -2.23
H 0.49 -1.82 0.36
H -1.03 0.53 3.14
H -0.70 -1.18 2.89
H -1.92 -0.38 1.90

Changing bonds at start, saddle and product (Å; atoms numbered as listed): C1–N7 2.87, 2.01, 1.50